Isomers by computed energy, kcal/mol (gas phase, no zero-point energy; best shapes found)

CC(=S)N(C)N < CS/C(C)=N/N < CSC(C)N=N
0.0, 1.8 ± 0.4, 10.4 ± 0.4

CO[C@@H](C)S[C@@H](C)C=O < CO[C@H](C)O[C@@H]1S[C@H]1C < COC(C)O/C=C(/C)S < C/C=C(\S)OC(C)OC < C=C[C@@H](S)O[C@@H](C)OC < CO[C@H](C)O[C][C@H](C)S
0.0, 7.4 ± 0.6, 8.2 ± 0.6, 11.7 ± 0.6, 13.6 ± 0.6, 49.0 ± 0.6

CNC1=NC=COC1 < C/N=C1/COCC=N1 < C=NC1=NCCOC1 < CNC1=COCC=N1 < C=C1N=CCON1C
0.0, 7.8 ± 0.6, 8.4 ± 0.6, 11.3 ± 0.6, 41.4 ± 0.6

CC(=C=S)C(C)C(=O)F < CC1=C(C)C(O)(F)C1=S < CC(=C=S)/C(C)=C(/O)F < C/C(=C1/CC1=S)C(O)F
0.0, 9.5 ± 0.6, 20.1 ± 0.6, 40.6 ± 0.6

CN1CP=C(C=O)C1 < CN1CPC(=C=O)C1 < C=NCC(=P)C(C)=O < CN1CC2C(=O)P2C1 < C[NH+]1CP=C([C-]=O)C1 < C=[N+]1CP/C(=C\[O-])C1
0.0, 2.7 ± 0.6, 11.1 ± 0.6, 12.0 ± 0.6, 37.6 ± 0.6, 38.8 ± 0.6

CC(C)=C/C=C\F < CC(C)=C/C=C/F < C=C(C)/C=C/CF < C=C/C=C(/C)CF < CC1=CC(CF)C1
0.0, 0.6 ± 0.5, 2.0 ± 0.5, 3.3 ± 0.5, 10.7 ± 0.5

C=C=C(OC)C(N)CC < CCC(N)C#CCOC < CCC1N/C1=C/COC < COC[C@H]1CC[C@H]2[NH2+][C-]12 < CCC1[C-]=C(COC)[NH2+]1
0.0, 4.3 ± 0.6, 9.8 ± 0.6, 36.2 ± 0.6, 56.6 ± 0.6

CN/C(N)=C(\Cl)C(C)CO < C[NH2+]/C([NH-])=C(\Cl)C(C)CO < C[N-]/C([NH3+])=C(\Cl)C(C)CO
0.0, 35.5 ± 0.7, 44.5 ± 0.7

N=C1CC(=O)C1Br < [O-]C1=C[NH+]=C(Br)C1 < C=C(Br)NC=C=O < O=C1C[C@]2(Br)N[C@H]12 < C=C(O)C1N=C1Br < OC1=C[C@]2(Br)N[C@H]12 < C=C([O-])C1[NH+]=C1Br
0.0, 5.7 ± 0.6, 15.0 ± 0.5, 17.6 ± 0.5, 26.5 ± 0.5, 44.0 ± 0.5, 75.8 ± 2.1

Cc1c/c(=[NH+]/[S-])[nH]s1 < Cc1c/c(=N/S)[nH]s1 < Cc1c/c(=N\S)[nH]s1 < CC1=CC(N=S)NS1 < C=C1SN[C@H]2[C@@H]1N2S < CC1=[S+]N/C(=N/[S-])C1 < CC1=[S+]N/C(=N\[S-])C1
0.0, 0.5 ± 2.1, 3.1 ± 2.1, 33.1 ± 2.1, 39.5 ± 2.1, 44.9 ± 2.1, 46.6 ± 2.1